Easiest reactions found, calculated (gas phase, electronic energies; relative to the pair in contact; products in contact; ±0.7 kcal/mol)

Start: N#C/C=C\C(F)(F)F.[C-]#N

| product | barrier (kcal/mol) | reaction energy (kcal/mol) |
|---|---|---|
| C#N.N#C/[C-]=C\C(F)(F)F | 11 | 10 |
| C#N.N#C/C=[C-]\C(F)(F)F | 15 | 15 |
| N#C/N=[C-]\C=C/C(F)(F)F | 45 | 26 |

Start: CC#C/C=C\C#N.[CH2-]C#N

| product | barrier (kcal/mol) | reaction energy (kcal/mol) |
|---|---|---|
| CC#C/C=[C-]\C#N.CC#N | 10 | 0 |
| C=C=[C-]/C=C\C#N.CC#N | 11 | -15 |
| CC#N.C[C-]=C=C=CC#N | 12 | 2 |

Start: N#C/C=C/CF.[CH2-]C#N

| product | barrier (kcal/mol) | reaction energy (kcal/mol) |
|---|---|---|
| C=CC(C#N)CC#N.[F-] | 7 | -32 |